Calculated relative energies of isomers, kcal/mol (gas phase, no zero-point energy; best shapes found; ±0.6 kcal/mol)

isomer,energy
FC1=C(Cl)CN=C1,0.0
FC1=C(Cl)C=NC1,0.3
FC1=C(Cl)C2CN12,50.4
FC12CN1C=C2Cl,51.7

isomer,energy
C[N+]1=CCC(C)(O)C1,0.0
CC1CC=[N+](C)CO1,9.6
C=[N+](C)CCC(C)=O,11.7
C=[N+]1CCC(C)OC1,16.9
C=[N+](C)C/C=C(/C)O,17.6
C=[N+](C)C1(C)CCO1,32.0
C=NCC/C(C)=[O+]\C,40.0

isomer,energy
C=[N+](C)CCC(=O)O,0.0
C=[N+](C)CC=C(O)O,19.4
C=NCCC(=[OH+])OC,31.4
C=[N+](C)C1(O)CCO1,33.4
C=NCCC(=O)[OH+]C,52.0

isomer,energy
C[NH+]1CCSC1,0.0
C=[N+](C)CSC,13.7
C=NC[S+](C)C,22.7
CN1C[S+](C)C1,37.2